Easiest reactions found, calculated (electronic energies, gas phase; products apart; closed-shell steps only)

# CCCC1CCCN=C1F

| product | barrier (kJ/mol) | reaction energy (kJ/mol) | kind |
|---|---|---|---|
| C=C.C=N/C(F)=C/CCC | 291 ± 3 | +216 ± 3 | retro-[4+2] cycloaddition |
| C=C[C@H](CCC)[C@@H](F)N=C | 413 ± 3 | +117 ± 3 |  |
| C=C.C=CCCC/N=C/F | 430 ± 9 | +219 ± 3 | loss of ethylene |
| [C-]#[N+]CCCC(F)CCC | 479 ± 3 | +103 ± 3 |  |

# CC(C)(N=S)C(=O)O

| product | barrier (kJ/mol) | reaction energy (kJ/mol) | kind |
|---|---|---|---|
| CC(C)=[NH+][S-].O=C=O | 91 ± 9 | -101 ± 9 | loss of carbon dioxide |
| CC(C)=NS.O=C=O | 124 ± 9 | -115 ± 9 | loss of carbon dioxide |
| CC(C)=NSC(=O)O | 214 ± 9 | -90 ± 9 | [1,3] shift of a group |

# CC/C=C/NS

| product | barrier (kJ/mol) | reaction energy (kJ/mol) | kind |
|---|---|---|---|
| CCC/C=[NH+]/[S-] | 214 ± 2 | +1 ± 2 | [1,4] hydrogen shift |
| CCC/C=N/S | 254 ± 2 | -23 ± 2 | [1,3] hydrogen shift |

# C=C(F)[C@H](F)C(=O)[C@H](C)CN

| product | barrier (kJ/mol) | reaction energy (kJ/mol) | kind |
|---|---|---|---|
| C=C(F)C(F)/C(O)=C/C.C=N | 180 ± 3 | +131 ± 3 |  |
| C/C(F)=C(/F)C(=O)C(C)CN | 309 ± 3 | -13 ± 3 | [1,3] hydrogen shift |
| C=C(F)C(F)/C(O)=C(\C)CN | 312 ± 3 | +29 ± 3 | [1,3] hydrogen shift |
| C[C@H](CN)C(=O)[C@]1(F)C[C@@H]1F | 313 ± 3 | +37 ± 3 |  |
| C=C=C(F)C(=O)C(C)CN.F | 338 ± 3 | +104 ± 3 | loss of hydrogen fluoride |
| C=C(F)C(F)C=O.C=CCN | 374 ± 3 | +145 ± 3 |  |
| C=C(F)C(F)C(=O)CC.C=N | 452 ± 3 | +94 ± 3 |  |